Addition: 15 computed examples (gas phase, no zero-point energy; relative to separate molecules; closed-shell steps only; machine-learned potential)

barrier, reaction energy in kJ/mol
NC1=CCSN1.O=CCC(F)=S → N=C1NSC[C@H]1[C@](F)(S)CC=O: 31 ± 4, -106 ± 4
BO.C=CC(=O)O → CC(BO)C(=O)O: 53 ± 2, -157 ± 2
C=CN(C)C.C=COC(C)=O → C=COC(=C)OC(C)N(C)C: 154 ± 3, 46 ± 3
C=CCF.CNC → CN(C)CCCF: 167 ± 2, -93 ± 2
Br.C#CCC=C → C=CC/C=C/Br: 173 ± 2, -128 ± 2
C#CCC=C.CC(=O)O → C#C/C=C\CC(C)(O)O: 173 ± 2, -19 ± 2
C=CC(=C)C.F → C=CC(C)(C)F: 184 ± 2, -55 ± 2
C=CCC#N.S → C=CCC(=N)S: 210 ± 2, -25 ± 2
C=CC(F)(F)F.O=P(O)(O)O → CC(OP(=O)(O)O)C(F)(F)F: 228 ± 4, -69 ± 3
C=CN.S → NCCS: 246 ± 1, -69 ± 1
C=CO.C=Cc1ccc(F)cc1 → C=C[C@@]1(CC=O)C=C[C@@H](F)C=C1: 273 ± 4, 34 ± 4
C=Cc1ccccc1.F → C=C[C@H]1C=CC=C[C@@H]1F: 277 ± 3, 105 ± 3
C=Cc1cccs1.N → C=CC1(N)CC=CS1: 285 ± 2, 29 ± 2
C=Cc1ccc(F)cc1.CNC → C/C=C1\C=CC(F)=CC1N(C)C: 303 ± 4, 43 ± 4
C=COc1ccccc1.F → C=CO[C@@H]1C=C[C@@H](F)C=C1: 313 ± 3, 103 ± 3